Computed activation energies (electronic energies, gas phase; relative to separate molecules; ±4 kJ/mol)

CO[C@@H]1O[C@H:3]1F.N/[CH:2]=C/C(S)=[NH:1] → CO[C@@H]1O[C@:3]1(F)[C@@H:2](N)/C=C(/S)[NH2:1] (addition): broken C3–H4; formed N1–H4, C2–C3; barrier 141 kJ/mol